Computed barriers and reaction energies (gas phase, electronic energies; products apart; closed-shell steps only)

CC#C/[CH:1]=C/[O:2][CH3:3]>>CC#C[CH:1](C=[O:2])[CH3:3]
broken O2–C3; formed C1–C3
ΔE = -15.2 ± 0.3 kcal/mol, barrier 72.4 ± 2.0 kcal/mol

CO/[CH:2]=C/C#C[CH3:1]>>CO[CH2:2]C=C=C=[CH2:1]
broken C1–H3; formed C2–H3
ΔE = 17.8 ± 0.3 kcal/mol, barrier 78.3 ± 0.3 kcal/mol

C[C:1]#C/C=[CH:2]/O[CH3:3]>>C[CH:1]=C=C[CH:2]1O[CH2:3]1
broken C3–H4; formed C1–H4, C2–C3
ΔE = 8.7 ± 0.3 kcal/mol, barrier 87.3 ± 0.3 kcal/mol

---

C=COCC([NH2:1])=[O:2]>>C=COCC(=[NH:1])[OH:2]
broken N1–H3; formed O2–H3
ΔE = 11.6 ± 0.5 kcal/mol, barrier 49.3 ± 0.5 kcal/mol

O=C(CO[CH:2]=[CH2:1])[NH2:3]>>O=C1CO[CH:2]([CH3:1])[NH:3]1
broken N3–H4; formed C1–H4, C2–N3
ΔE = -13.1 ± 0.5 kcal/mol, barrier 58.5 ± 0.5 kcal/mol

C=CO[CH2:1]C(N)=[O:2]>>C=CO/[CH:1]=C(\N)[OH:2]
broken C1–H3; formed O2–H3
ΔE = 25.5 ± 0.5 kcal/mol, barrier 68.0 ± 0.5 kcal/mol

C(O[CH:2]=[CH2:1])C([NH2:3])=[O:4]>>C1O[CH2:2][CH2:1][O:4]C1=[NH:3]
broken N3–H5; formed C1–O4, C2–H5
ΔE = 12.8 ± 0.5 kcal/mol, barrier 78.7 ± 0.5 kcal/mol

C=[CH:1][O:2][CH2:3]C(N)=[O:4]>>C=[C:1]=[O:2].NC(=[CH2:3])[OH:4]
broken C1–H5, O2–C3; formed O4–H5
ΔE = 27.3 ± 0.5 kcal/mol, barrier 78.7 ± 0.5 kcal/mol

O=C(CO[CH:2]=[CH2:1])[NH2:3]>>O=C1CO[CH2:2][CH2:1][NH:3]1
broken N3–H4; formed C1–N3, C2–H4
ΔE = -8.8 ± 0.5 kcal/mol, barrier 87.3 ± 0.5 kcal/mol

---

CC(=O)O/[CH:1]=C\[O:2][CH2:3]c1scc[cH:4]1>>CC(=O)O[C@@H:1](C=[O:2])[C@@H:4]1C=CSC1=[CH2:3]
broken O2–C3; formed C1–C4
ΔE = -1.3 ± 0.9 kcal/mol, barrier 31.6 ± 1.0 kcal/mol

CC(=O)O/C=[CH:1]\[O:2][CH2:3]c1scc[cH:4]1>>C1=C[CH2:4]C(=[CH2:3])S1.CC(=O)OC=[C:1]=[O:2]
broken C1–H5, O2–C3; formed C4–H5
ΔE = 30.7 ± 0.9 kcal/mol, barrier 59.2 ± 0.9 kcal/mol

---

C=C[CH2:2]/C=[CH:1]/OCc1ccc(Cl)cc1>>C=C/[CH:2]=C/[CH2:1]OCc1ccc(Cl)cc1
broken C2–H3; formed C1–H3
ΔE = -1.1 ± 1.0 kcal/mol, barrier 75.9 ± 1.0 kcal/mol

---

CC(C)/[CH:1]=C\[O:2][CH2:3]c1ccc(C#N)c[cH:4]1>>CC(C)[C@@H:1](C=[O:2])[C@@H:4]1C=C(C#N)C=CC1=[CH2:3]
broken O2–C3; formed C1–C4
ΔE = 13.2 ± 1.1 kcal/mol, barrier 42.9 ± 1.1 kcal/mol

---

C#C[CH2:4][CH2:3][O:2]C=[CH2:1]>>C#C[CH:4]=[CH2:3].C([CH3:1])=[O:2]
broken O2–C3, C4–H5; formed C1–H5
ΔE = 5.8 ± 0.3 kcal/mol, barrier 49.7 ± 0.3 kcal/mol

C=[CH:3]OCC[C:2]#[CH:1]>>C=[C:3]1OCC[C:2]1=[CH2:1]
broken C3–H4; formed C1–H4, C2–C3
ΔE = -33.7 ± 0.3 kcal/mol, barrier 79.6 ± 0.3 kcal/mol

---

O=C(O)CO/[CH:2]=[CH:1]/C[CH:3]=[CH2:4]>>O=C(O)CO[C@H:2]1[C@H:1]2C[C@H:3]2[CH2:4]1
formed C1–C3, C2–C4
ΔE = 9.2 ± 0.4 kcal/mol, barrier 59.1 ± 0.5 kcal/mol

C=CC/C=C/O[CH2:1]C(O)=[O:2]>>C=CC/C=C/O[CH:1]=C(O)[OH:2]
broken C1–H3; formed O2–H3
ΔE = 24.3 ± 0.4 kcal/mol, barrier 75.7 ± 0.4 kcal/mol

O=C(O)CO/[CH:1]=C/[CH2:2][CH:3]=[CH2:4]>>O=C(O)CO[CH2:1]C=[CH2:2].[CH:3]#[CH:4]
broken C2–C3, C4–H5; formed C1–H5
ΔE = 41.2 ± 0.4 kcal/mol, barrier 77.5 ± 0.5 kcal/mol

C=C[CH2:2]/C=[CH:1]/OCC(=O)O>>C=C/[CH:2]=C\[CH2:1]OCC(=O)O
broken C2–H3; formed C1–H3
ΔE = -1.4 ± 0.4 kcal/mol, barrier 82.2 ± 0.5 kcal/mol

---

C/[CH:1]=C\[O:2][CH2:3]c1ccc(F)c[cH:4]1>>C[C@H:1](C=[O:2])[C@H:4]1C=C(F)C=CC1=[CH2:3]
broken O2–C3; formed C1–C4
ΔE = 12.2 ± 0.8 kcal/mol, barrier 39.8 ± 0.9 kcal/mol